Computed reactions, easiest found (gas phase, no zero-point energy; products apart; closed-shell steps only; ±2 kJ/mol)

reactant: C=C(CF)OC1=CC1
product: C#CCF.O=C1CC1
barrier: 246 kJ/mol
reaction energy: 42 kJ/mol

reactant: C=C(CF)OC1=CC1
product: C=C=CF.O=C1CC1
barrier: 268 kJ/mol
reaction energy: 44 kJ/mol

reactant: C=C(CF)OC1=CC1
product: C=C(CF)CC=C=O
barrier: 309 kJ/mol
reaction energy: -210 kJ/mol

reactant: C=C(CF)OC1=CC1
product: C#CCF.OC1=CC1
barrier: 354 kJ/mol
reaction energy: 135 kJ/mol